Calculated start, saddle point and product (gas phase, electronic energies; ±0.6 kcal/mol)

N=CC(CN)CNO → NC[C@H]1CNO[C@H]1N

19
reactant, positions in Å
N 2.2 -1.0 0.4
C 1.2 -0.6 1.0
C 0.2 0.4 0.6
C 0.5 1.1 -0.7
N -0.5 2.2 -0.9
C -1.2 -0.4 0.5
N -1.0 -1.5 -0.4
O -0.6 -2.7 0.3
H 2.2 -0.6 -0.6
H 1.1 -1.0 2.0
H 0.0 1.1 1.4
H 1.5 1.5 -0.6
H 0.4 0.4 -1.5
H -0.4 2.9 -0.3
H -0.4 2.5 -1.9
H -1.9 0.3 0.0
H -1.5 -0.7 1.4
H -2.0 -1.8 -0.8
H 0.3 -2.8 0.0

19
transition state, 46.9 kcal/mol above the reactant
N 1.9 -1.3 0.1
C 0.9 -0.8 0.9
C 0.0 0.3 0.6
C 0.5 1.2 -0.6
N -0.4 2.3 -0.7
C -1.3 -0.3 0.3
N -1.0 -1.6 -0.4
O -0.2 -2.3 0.5
H 1.8 -0.9 -0.8
H 1.0 -1.1 2.0
H -0.1 1.0 1.4
H 1.6 1.4 -0.5
H 0.4 0.6 -1.5
H -0.2 3.0 0.0
H -0.2 2.8 -1.6
H -1.9 0.3 -0.4
H -1.9 -0.6 1.2
H -1.8 -2.2 -0.5
H 1.0 -2.3 0.1

19
product, -10.3 kcal/mol relative to the reactant
N 1.7 -1.3 -0.3
C 0.7 -1.1 0.7
C -0.1 0.2 0.5
C 0.6 1.2 -0.5
N -0.2 2.4 -0.4
C -1.5 -0.2 0.1
N -1.2 -1.6 -0.3
O -0.3 -2.1 0.7
H 1.2 -1.4 -1.2
H 1.2 -1.2 1.7
H -0.1 0.7 1.5
H 1.6 1.3 -0.2
H 0.5 0.8 -1.5
H -0.1 2.9 0.4
H 0.1 3.1 -1.2
H -1.9 0.3 -0.7
H -2.2 -0.2 1.0
H -2.0 -2.2 -0.2
H 2.2 -2.2 -0.2

Bond lengths, start to saddle to product (Å; atoms in order): O8–H19 0.96, 1.27, 2.64; N1–H19 2.68, 1.30, 1.01; C2–O8 2.88, 1.87, 1.43